Calculated reactions, lowest barriers found (gas phase, electronic energies; products apart)

Start: CC12N[S+]3C(=C1[O-])C32
→ CC(=N)C1SC1=C=O: barrier 1.3 ± 0.6 kcal/mol; ΔE = -54.3 ± 0.6 kcal/mol


Start: C[C@@H]1C/C1=C\[C@@H](Cl)CO
→ C=O.C[C@@H]1C[C@H]1/C=C/Cl: barrier 46.4 ± 0.6 kcal/mol; ΔE = +13.1 ± 0.6 kcal/mol  (loss of formaldehyde)
→ C=O.C[C@@H]1C[C@@H]1/C=C\Cl: barrier 48.5 ± 0.6 kcal/mol; ΔE = +12.4 ± 0.6 kcal/mol  (loss of formaldehyde)
→ CC1=C(/C=C/CO)C1.Cl: barrier 51.3 ± 0.7 kcal/mol; ΔE = +28.9 ± 0.6 kcal/mol  (loss of hydrogen chloride)
→ C/C=C(C)\C=C(\Cl)CO: barrier 54.1 ± 2.1 kcal/mol; ΔE = -17.4 ± 0.6 kcal/mol
→ CC1C/C1=C\C=C\O.Cl: barrier 57.4 ± 0.6 kcal/mol; ΔE = +13.2 ± 0.6 kcal/mol  (loss of hydrogen chloride)
→ C[C@@H]1C[C@@H]1[C@@H]1OC[C@@H]1Cl: barrier 72.7 ± 0.6 kcal/mol; ΔE = +2.0 ± 0.6 kcal/mol
→ C=O.CC1C/C1=C\CCl: barrier 97.3 ± 0.7 kcal/mol; ΔE = +22.2 ± 0.6 kcal/mol  (loss of formaldehyde)